Loss of acetone: 4 computed examples (gas phase, electronic energies; products apart; closed-shell steps only; machine-learned potential, ±0.7 kcal/mol)

reaction energy in kcal/mol
CC(C(=O)ON)C(C)(C)O>>C/C=C(\O)ON.CC(C)=O  +41
CC(C)(O)/N=C/N=N>>CC(C)=O.N=CN=N  +10
CC(=O)C[Si](N)(Cl)CO>>CC(C)=O.N[Si]1(Cl)CO1  +21
CC(C(=O)ON)C(C)(C)O>>CC(C)=O.CCC(=O)ON  +12